Calculated reactions, lowest barriers found (electronic energies, gas phase; products apart; closed-shell steps only)

NN1C[C@@H]2[SiH2][C@@H]2[C@@H]1Br
  NN1C=CC([SiH2]Br)C1   Ea = 6.3 ± 0.6 kcal/mol, ΔE -41.4 ± 0.6 kcal/mol
  [NH3+]N1C[C@@H]2[SiH2][C@@H]2[C-]1Br   Ea = 68.9 ± 0.6 kcal/mol, ΔE 66.8 ± 0.6 kcal/mol
  N[NH+]1CC2[SiH2]C2[C-]1Br   Ea = 81.9 ± 0.6 kcal/mol, ΔE 53.9 ± 0.6 kcal/mol
N=C(N)C1CCCO1
  NC(N)=C1CCCO1   Ea = 67.5 ± 0.6 kcal/mol, ΔE 9.9 ± 0.6 kcal/mol
  C=CCOC=C(N)N   Ea = 76.1 ± 2.1 kcal/mol, ΔE 31.1 ± 0.6 kcal/mol
  [NH-]/C([NH3+])=C1/CCCO1   Ea = 79.2 ± 0.6 kcal/mol, ΔE 60.2 ± 0.6 kcal/mol
  C=CCC(O)C(=N)N   Ea = 83.8 ± 0.6 kcal/mol, ΔE 8.5 ± 0.6 kcal/mol
  C1CCOC1.N=C=N   Ea = 84.3 ± 0.6 kcal/mol, ΔE 26.3 ± 0.6 kcal/mol
  N=C1NCCCC1O   Ea = 88.8 ± 0.6 kcal/mol, ΔE -6.0 ± 0.6 kcal/mol
  N=C(N)/C=C\CCO   Ea = 89.3 ± 0.6 kcal/mol, ΔE 10.2 ± 0.6 kcal/mol
CC[C@@]1(C)/C(=C(/C)Br)[C@H]1Cl
  C=C(Br)/C(CCl)=C(/C)CC   Ea = 56.0 ± 2.1 kcal/mol, ΔE -13.8 ± 0.7 kcal/mol
  C/C=C(C)/C(=C/Cl)C(C)Br   Ea = 72.8 ± 0.7 kcal/mol, ΔE -15.4 ± 0.7 kcal/mol
C[O+](COCCc1ccccc1)[B-](F)(F)F
  C.F[B-](F)(F)O/C=[O+]\CCc1ccccc1   Ea = 90.0 ± 1.1 kcal/mol, ΔE -13.1 ± 1.1 kcal/mol
  CO[C@@H]1OCCC2=C[C@@H]1C=CC2.FB(F)F   Ea = 96.4 ± 1.1 kcal/mol, ΔE 61.3 ± 1.1 kcal/mol
SC1(OC#CCl)C=CCCC1
  O=C=C(Cl)C1C=C(S)CCC1   Ea = 14.7 ± 0.8 kcal/mol, ΔE -43.0 ± 0.8 kcal/mol
  O=C=CCl.S=C1C=CCCC1   Ea = 19.1 ± 0.8 kcal/mol, ΔE -23.1 ± 0.8 kcal/mol
  O=C=CCl.SC1=CCCC=C1   Ea = 24.0 ± 0.8 kcal/mol, ΔE -16.4 ± 0.8 kcal/mol
  O=C=C(Cl)[C@@H]1[C@@H]2CCC[C@]12S   Ea = 38.0 ± 0.8 kcal/mol, ΔE -30.5 ± 0.8 kcal/mol
  ClC1=COC2(C=CCCC2)S1   Ea = 45.9 ± 2.2 kcal/mol, ΔE -47.2 ± 0.8 kcal/mol
C[C@@H]1[C@@H](P)N[C@]1(C)O
  CC(=O)[C@H](C)[C@H](N)P   Ea = 38.8 ± 0.6 kcal/mol, ΔE -12.3 ± 0.6 kcal/mol
  CC1=N[C@H](P)[C@H]1C.O   Ea = 55.3 ± 0.6 kcal/mol, ΔE 12.6 ± 0.6 kcal/mol
  C=C1N[C@H](P)[C@H]1C.O   Ea = 58.3 ± 0.6 kcal/mol, ΔE 19.2 ± 0.6 kcal/mol
  CC1=CNC1(C)O.P   Ea = 68.3 ± 0.6 kcal/mol, ΔE 28.8 ± 0.6 kcal/mol